Lowest calculated barriers found (gas phase, electronic energies; products apart; closed-shell steps only; from a machine-learned potential, ±0.6 kcal/mol)

From CC(N)(N)OC(=S)N=N
* CC(=N)N.N=NC(O)=S, ΔE 5 kcal/mol, barrier 57 kcal/mol